Isomers by computed energy, kcal/mol (gas phase, no zero-point energy; best shapes found)

isomer,energy
CO/C(C)=C/CNC=O,0.0
COC1=CCNC(O)C1,4.4 ± 0.6
CO[C@@H]1C[C@@H]2NC[C@H]1O2,9.2 ± 0.6
CO/C(=C/CN)CC=O,16.8 ± 0.6
COC1=CC[NH2+]C(O)[CH-]1,50.1 ± 0.6

isomer,energy
CN/C(C)=C(F)/C=N\S,0.0
C/N=C(C)/C(F)=C/NS,2.9 ± 0.6
CN/C(C)=C(F)/C=[NH+]\[S-],4.8 ± 0.6
C=C(NC)/C(F)=C\NS,7.3 ± 0.6
CNC(C)/C(F)=C\N=S,15.7 ± 2.1
CNC1(C)C(F)=CN1S,22.9 ± 0.6